Easiest reactions found, calculated (gas phase, no zero-point energy; products apart; ±0.3 kcal/mol)

product, barrier, reaction energy (kcal/mol)

# CC(=O)OC(C)C
C=CC.CC(=O)O	50.9	18.8
C=C(O)OC(C)C	73.3	26.7
C=C=O.CC(C)O	77.2	41.1
CC(C)=O.CC=O	93.3	26.7